Calculated reactions (gas phase, electronic energies; relative to separate molecules; products apart, ions in contact; closed-shell steps only; from a machine-learned potential)

CC1C(=[O:1])[NH:2][N:3]([CH3:4])CN1C → CC(C([OH:1])=[NH:2])N(C)C[N:3]=[CH2:4] (rearrangement): broken N2–N3, C4–H5; formed O1–H5; barrier 63.0 ± 0.7 kcal/mol, ΔE = 1.3 ± 0.7 kcal/mol

CC1C(=[O:1])[NH:2][N:3](C)[CH2:4]N1C → CC(C([OH:1])=[NH:2])N(C)/[CH:4]=[N:3]/C (rearrangement): broken N2–N3, C4–H5; formed O1–H5; barrier 66.2 ± 0.7 kcal/mol, ΔE = -12.6 ± 0.7 kcal/mol

CC1C(=O)[NH:1][N:2](C)[CH2:3]N1C → CC(C(=O)[NH2:1])N(C)/[CH:3]=[N:2]/C (rearrangement): broken N1–N2, C3–H4; formed N1–H4; barrier 78.1 ± 2.1 kcal/mol, ΔE = -27.6 ± 0.7 kcal/mol

CN1C[N:3](C)[CH:2]([CH3:1])C(=O)N1 → CN(C[NH:3]C)NC(=O)[CH:2]=[CH2:1] (rearrangement): broken C1–H4, C2–N3; formed N3–H4; barrier 83.9 ± 0.7 kcal/mol, ΔE = 16.4 ± 0.7 kcal/mol

* * *

N[C@H](F)O[C@@:1]12C[C@@H:2]1[O:3][C:4]2=S → NC(F)O[C:1](C[CH:2]=[O:3])=[C:4]=S (rearrangement): broken C1–C2, O3–C4; barrier 28.8 ± 0.7 kcal/mol, ΔE = -12.8 ± 0.7 kcal/mol

S=C1O[C@H]2C[C@@]12O[C@H:2]([NH2:1])[F:3] → S=C1O[C@H]2C[C@@]12O[CH:2]=[NH:1].[FH:3] (loss of hydrogen fluoride): broken N1–H4, C2–F3; formed F3–H4; barrier 44.6 ± 0.7 kcal/mol, ΔE = 12.2 ± 0.7 kcal/mol

F[C@@H:2]([NH2:1])[O:3][C@@]12C[C@@H]1OC2=S → F[CH:2]=[NH:1].S=C1O[C@H]2C[C@@]12[OH:3] (fragmentation): broken N1–H4, C2–O3; formed O3–H4; barrier 48.0 ± 0.7 kcal/mol, ΔE = 18.8 ± 0.7 kcal/mol

* * *

C(C1NN1)[OH:1].CN(C)C[N:2]=S → C(C1NN1)[O-:1].CN(C)C[NH+:2]=S (hydrogen transfer between molecules): broken O1–H3; formed H3–N2; barrier 28.6 ± 2.1 kcal/mol, ΔE = 23.6 ± 2.1 kcal/mol

* * *

C/C=C/NC#[CH:1].CSC(O)[NH2:2] → C/C=C/N[C][CH2:1][NH:2]C(O)SC (addition): broken N2–H3; formed C1–N2, C1–H3; barrier 47.6 ± 0.8 kcal/mol, ΔE = -6.3 ± 0.8 kcal/mol

* * *

CC[C@@:1]([C@@H](F)CN)([NH2:2])[OH:3] → CC[C:1](C(F)CN)=[O:3].[NH3:2] (loss of ammonia): broken C1–N2, O3–H4; formed N2–H4; barrier 37.9 ± 0.6 kcal/mol, ΔE = 8.5 ± 0.6 kcal/mol

CC[C@@:1]([C@@H](F)CN)([NH2:2])[OH:3] → CC[C:1](C(F)CN)=[NH:2].[OH2:3] (loss of water): broken C1–O3, N2–H4; formed O3–H4; barrier 54.7 ± 0.6 kcal/mol, ΔE = 12.2 ± 0.6 kcal/mol

* * *

CN1C[NH:1][C:2](C)([F:3])O1 → CN1C[N:1]=[C:2](C)O1.[FH:3] (loss of hydrogen fluoride): broken N1–H4, C2–F3; formed F3–H4; barrier 33.0 ± 0.6 kcal/mol, ΔE = 5.8 ± 0.6 kcal/mol

CN1CN[C:1]([CH3:2])([F:3])O1 → CN1CN[C:1](=[CH2:2])O1.[FH:3] (loss of hydrogen fluoride): broken C1–F3, C2–H4; formed F3–H4; barrier 36.8 ± 0.6 kcal/mol, ΔE = 22.8 ± 0.6 kcal/mol

CN1[CH2:1][NH:2][C:3](C)(F)[O:4]1 → C[C:3](F)=[NH:2].C[N+](=[CH2:1])[O-:4] (retro-[3+2] cycloaddition): broken C1–N2, C3–O4; barrier 41.6 ± 0.6 kcal/mol, ΔE = 25.0 ± 0.6 kcal/mol

CC1(F)NC[N:2]([CH3:1])[O:3]1 → CC(F)(NC[N:2]=[CH2:1])[OH:3] (rearrangement): broken C1–H4, N2–O3; formed O3–H4; barrier 55.6 ± 0.6 kcal/mol, ΔE = -26.6 ± 0.6 kcal/mol

CN1C[NH:1][C:2](C)(F)[O:3]1 → CN(C/[N:1]=[C:2](/C)F)[OH:3] (rearrangement): broken N1–H4, C2–O3; formed O3–H4; barrier 70.8 ± 0.6 kcal/mol, ΔE = 8.9 ± 0.6 kcal/mol